Calculated reactions, lowest barriers found (gas phase, no zero-point energy; relative to separate molecules; ±0.9 kcal/mol)

Start: C#N.S=C=NCCc1ccccc1
- N=CC(=S)/N=C/Cc1ccccc1: barrier 45.9 kcal/mol, reaction energy +4.7 kcal/mol
- S=C=NCCC1=C[C@H]2C=C[C@@H]1C=N2: barrier 46.5 kcal/mol, reaction energy +22.4 kcal/mol
- S=C=NCC[C@@]12C=C[C@@H](C=C1)N=C2: barrier 51.4 kcal/mol, reaction energy +26.7 kcal/mol
- C=NC1C=CC=C/C1=C/CN=C=S: barrier 57.5 kcal/mol, reaction energy +30.8 kcal/mol